Calculated reaction energies (electronic energies, gas phase; reactants and products apart; closed-shell steps only; machine-learned potential)

{
 "reactant": "C=C=C(C(=C)CC)C(=C)CC",
 "reactions_kj_mol": [
  {
   "product": "C=C=C1C(CC)=CCC1CC",
   "reaction_energy": -85,
   "error": 2
  },
  {
   "product": "C=C(CC)C1=CCC(C)C1=C",
   "reaction_energy": -135,
   "error": 2
  }
 ]
}

{
 "reactant": "CN(C)CC(=O)Cl.NN",
 "reactions_kj_mol": [
  {
   "product": "CN(C)CC([O-])(Cl)[NH2+]N",
   "reaction_energy": 2,
   "error": 3,
   "type": "addition"
  }
 ]
}

{
 "reactant": "C=C(C)CC(=O)Cl.CNC",
 "reactions_kj_mol": [
  {
   "product": "C=C(C)CC(=O)N(C)C.Cl",
   "reaction_energy": -60,
   "error": 3
  },
  {
   "product": "CN(C)C(C)(C)CC(=O)Cl",
   "reaction_energy": -76,
   "error": 3,
   "type": "addition"
  },
  {
   "product": "C=C(C)C.CN(C)C(=O)Cl",
   "reaction_energy": -50,
   "error": 3
  }
 ]
}

{
 "reactant": "CC(CCl)C(=O)Cl",
 "reactions_kj_mol": [
  {
   "product": "CC(=C=O)CCl.Cl",
   "reaction_energy": 120,
   "error": 2,
   "type": "loss of hydrogen chloride"
  },
  {
   "product": "C=C(C)C(=O)Cl.Cl",
   "reaction_energy": 65,
   "error": 2,
   "type": "loss of hydrogen chloride"
  },
  {
   "product": "C=CC.O=C(Cl)Cl",
   "reaction_energy": 123,
   "error": 2,
   "type": "loss of propene"
  },
  {
   "product": "CC(Cl)CCl.[C-]#[O+]",
   "reaction_energy": 38,
   "error": 2,
   "type": "loss of carbon monoxide"
  },
  {
   "product": "C/C(CCl)=C(\\O)Cl",
   "reaction_energy": 71,
   "error": 2,
   "type": "[1,3] hydrogen shift"
  },
  {
   "product": "C/C(CCl)=C(/O)Cl",
   "reaction_energy": 72,
   "error": 2,
   "type": "[1,3] hydrogen shift"
  },
  {
   "product": "CC(Cl)C(=O)CCl",
   "reaction_energy": 37,
   "error": 2
  }
 ]
}

{
 "reactant": "C1=CCC=C1.O=C(Cl)CCCl",
 "reactions_kj_mol": [
  {
   "product": "ClCC[C@@]1(Cl)O[C@H]2C=C[C@@H]1C2",
   "reaction_energy": -19,
   "error": 3,
   "type": "[4+2] cycloaddition"
  },
  {
   "product": "O=C(CCCl)[C@@H]1C=C[C@H](Cl)C1",
   "reaction_energy": -65,
   "error": 3
  },
  {
   "product": "OC(Cl)(CCCl)C1C=CC=C1",
   "reaction_energy": -43,
   "error": 3,
   "type": "addition"
  },
  {
   "product": "ClC/C=C(\\Cl)OC1CC=CC1",
   "reaction_energy": 25,
   "error": 3,
   "type": "addition"
  },
  {
   "product": "O=C(Cl)[C@@H](CCl)[C@H]1C=CCC1",
   "reaction_energy": -81,
   "error": 3,
   "type": "addition"
  },
  {
   "product": "ClCCC(Cl)OC1C=CC=C1",
   "reaction_energy": 23,
   "error": 3,
   "type": "addition"
  },
  {
   "product": "O=C(Cl)C[C@@H](Cl)[C@@H]1C=CCC1",
   "reaction_energy": -88,
   "error": 3,
   "type": "addition"
  }
 ]
}

{
 "reactant": "C=C/C=C/OC.CC#CCC(=O)Cl",
 "reactions_kj_mol": [
  {
   "product": "COC1C=CCC(CC(=O)Cl)=C1C",
   "reaction_energy": -221,
   "error": 4,
   "type": "[4+2] cycloaddition"
  },
  {
   "product": "C=CCC(OC)O/C(Cl)=C\\C#CC",
   "reaction_energy": 0,
   "error": 4,
   "type": "addition"
  },
  {
   "product": "C/C=C(/CC=C=COC)CC(=O)Cl",
   "reaction_energy": -81,
   "error": 4,
   "type": "addition"
  }
 ]
}